Easiest reactions found, calculated (gas phase, no zero-point energy; reactants and products apart; closed-shell steps only; from a machine-learned potential)

{
 "reactant": "C/C(N)=N\\N1NC=C1[SiH3]",
 "reactions_kj_mol": [
  {
   "product": "C/C(N)=N\\N=C(/[SiH3])C=N",
   "barrier": 43,
   "reaction_energy": -186,
   "error": 3,
   "type": "ring opening"
  },
  {
   "product": "CC(=N)NN1NC=C1[SiH3]",
   "barrier": 187,
   "reaction_energy": 4,
   "error": 3,
   "type": "[1,3] hydrogen shift"
  },
  {
   "product": "CC(=N)N.[SiH3]C1=CN=N1",
   "barrier": 218,
   "reaction_energy": 125,
   "error": 9
  }
 ]
}


{
 "reactant": "CC1=NC(C)C1=S",
 "reactions_kj_mol": [
  {
   "product": "C/C=N/C(C)=C=S",
   "barrier": 134,
   "reaction_energy": 22,
   "error": 2,
   "type": "ring opening"
  },
  {
   "product": "CC1=N[C@]2(C)S[C@H]12",
   "barrier": 260,
   "reaction_energy": 57,
   "error": 2
  },
  {
   "product": "C=C1NC(C)C1=S",
   "barrier": 327,
   "reaction_energy": 21,
   "error": 2,
   "type": "[1,3] hydrogen shift"
  }
 ]
}


{
 "reactant": "C1OP2NC1CS2",
 "reactions_kj_mol": [
  {
   "product": "SCC1COP=N1",
   "barrier": 216,
   "reaction_energy": 92,
   "error": 2
  },
  {
   "product": "NP1OC=CCS1",
   "barrier": 360,
   "reaction_energy": 37,
   "error": 2
  },
  {
   "product": "CSP1N=CCO1",
   "barrier": 368,
   "reaction_energy": 60,
   "error": 2
  },
  {
   "product": "COP1N=CCS1",
   "barrier": 417,
   "reaction_energy": 52,
   "error": 2
  }
 ]
}


{
 "reactant": "CC=C1C=CC(=[O+]C)C=C1",
 "reactions_kj_mol": [
  {
   "product": "C/C=C1/C=CC(=O)C(C)[CH+]1",
   "barrier": 337,
   "reaction_energy": 127,
   "error": 2,
   "type": "[1,3] shift of a group"
  }
 ]
}


{
 "reactant": "C[SiH2]/C=C/O.N=C(N)CS",
 "reactions_kj_mol": [
  {
   "product": "C[SiH2]/C=C/OC(=N)CS.N",
   "barrier": 171,
   "reaction_energy": 11,
   "error": 3
  },
  {
   "product": "C[SiH2]CC(O)NC(=N)CS",
   "barrier": 178,
   "reaction_energy": -84,
   "error": 3,
   "type": "addition"
  },
  {
   "product": "C[SiH2]C(CO)NC(=N)CS",
   "barrier": 208,
   "reaction_energy": -53,
   "error": 3,
   "type": "addition"
  },
  {
   "product": "C[SiH2]C(CO)N/C(N)=C/S",
   "barrier": 208,
   "reaction_energy": -16,
   "error": 3,
   "type": "addition"
  }
 ]
}


{
 "reactant": "C/N=C(\\Br)C(C)(O)F",
 "reactions_kj_mol": [
  {
   "product": "C/N=C(\\Br)C(C)=O.F",
   "barrier": 191,
   "reaction_energy": 42,
   "error": 2,
   "type": "loss of hydrogen fluoride"
  },
  {
   "product": "C.C/N=C(\\Br)C(=O)F",
   "barrier": 384,
   "reaction_energy": 50,
   "error": 2,
   "type": "loss of methane"
  }
 ]
}


{
 "reactant": "C=C1CCCC1=S",
 "reactions_kj_mol": [
  {
   "product": "C=C1CCC=C1S",
   "barrier": 255,
   "reaction_energy": 6,
   "error": 2,
   "type": "[1,3] hydrogen shift"
  },
  {
   "product": "C=C=C(S)CC=C",
   "barrier": 359,
   "reaction_energy": 156,
   "error": 9
  },
  {
   "product": "C=CCC(C)=C=S",
   "barrier": 381,
   "reaction_energy": 100,
   "error": 9
  }
 ]
}


{
 "reactant": "C/C=N/CSP(C)SC",
 "reactions_kj_mol": [
  {
   "product": "C/C=[N+](/C[S-])P(C)SC",
   "barrier": 172,
   "reaction_energy": 123,
   "error": 3,
   "type": "[1,3] shift of a group"
  },
  {
   "product": "C=PSC/N=C/C.CS",
   "barrier": 277,
   "reaction_energy": 163,
   "error": 3,
   "type": "loss of methanethiol"
  },
  {
   "product": "C=CNCSP(C)SC",
   "barrier": 286,
   "reaction_energy": 20,
   "error": 3,
   "type": "[1,3] hydrogen shift"
  },
  {
   "product": "C/C=N/CSSP(C)C",
   "barrier": 314,
   "reaction_energy": 11,
   "error": 3
  },
  {
   "product": "CC1CSP(C)SCN1",
   "barrier": 368,
   "reaction_energy": -46,
   "error": 3
  }
 ]
}


{
 "reactant": "CONC(C)SCO",
 "reactions_kj_mol": [
  {
   "product": "C=O.CONC(C)S",
   "barrier": 218,
   "reaction_energy": 77,
   "error": 2,
   "type": "loss of formaldehyde"
  },
  {
   "product": "COC(C)NSCO",
   "barrier": 247,
   "reaction_energy": -103,
   "error": 3
  },
  {
   "product": "CC(=N)SCO.CO",
   "barrier": 266,
   "reaction_energy": -122,
   "error": 2,
   "type": "loss of methanol"
  }
 ]
}


{
 "reactant": "C=C1OCOC=C1CC",
 "reactions_kj_mol": [
  {
   "product": "C=C=C(C=O)CC.C=O",
   "barrier": 226,
   "reaction_energy": 143,
   "error": 2,
   "type": "retro-[4+2] cycloaddition"
  }
 ]
}


{
 "reactant": "CN/N=C1\\C=C[C@H](C)[C@@H](F)O1",
 "reactions_kj_mol": [
  {
   "product": "C/C=C/C=C=NNC.O=CF",
   "barrier": 256,
   "reaction_energy": 139,
   "error": 3,
   "type": "retro-[4+2] cycloaddition"
  },
  {
   "product": "C[N-]/[NH+]=C1\\C=C[C@H](C)[C@@H](F)O1",
   "barrier": 282,
   "reaction_energy": 91,
   "error": 3,
   "type": "[1,2] hydrogen shift"
  },
  {
   "product": "CN\\N=C(O)/C=C\\C(C)=C\\F",
   "barrier": 322,
   "reaction_energy": 56,
   "error": 3
  },
  {
   "product": "C/N=N/C1=CC[C@H](C)[C@@H](F)O1",
   "barrier": 325,
   "reaction_energy": 1,
   "error": 3,
   "type": "[1,5] hydrogen shift"
  }
 ]
}


{
 "reactant": "C=C=C(C)Cl.C[C@H]1C2=C(O)[C@H]21",
 "reactions_kj_mol": [
  {
   "product": "C/C(Cl)=C1\\C[C@]12C(O)=C[C@H]2C",
   "barrier": 29,
   "reaction_energy": -292,
   "error": 3
  }
 ]
}